Isomers by computed energy, kcal/mol (gas phase, electronic energies; best shapes found; ±0.5 kcal/mol)

isomer,energy
CC(=O)CC(O)Br,0
CC(=O)C(Br)CO,5
C/C(O)=C\C(O)Br,14
C=C(O)CC(O)Br,14